Calculated reactions, lowest barriers found (electronic energies, gas phase; from a machine-learned potential)

N#CN1CC1N=O
- N#C[N-]CC=[N+]=O: activation energy 90 ± 9 kJ/mol; reaction energy +60 ± 9 kJ/mol  (ring opening)
- N#CN1C=NOC1: activation energy 150 ± 9 kJ/mol; reaction energy -147 ± 2 kJ/mol  ([1,3] shift of a group)
- N#C/N=C\CN=O: activation energy 186 ± 9 kJ/mol; reaction energy -66 ± 2 kJ/mol
- N#CN1C/C1=N\O: activation energy 268 ± 2 kJ/mol; reaction energy -8 ± 2 kJ/mol  ([1,3] hydrogen shift)
- N#C[N+]1=CC1N[O-]: activation energy 274 ± 2 kJ/mol; reaction energy +168 ± 9 kJ/mol  ([1,3] hydrogen shift)
- C=CN1ON1C#N: activation energy 291 ± 2 kJ/mol; reaction energy +179 ± 2 kJ/mol